Loss of ethane: 10 computed examples (electronic energies, gas phase; products apart; closed-shell steps only; machine-learned potential)

barrier, reaction energy in eV
CC/C(S)=C/C(C)(C)C(O)O>>CC.CC(C)(C=C=S)C(O)O  3.20 ± 0.03  +0.97 ± 0.03
CC[C@H](S)C#C[C@@H](F)Br>>CC.FC(Br)C#CC=S  3.59 ± 0.03  +1.00 ± 0.03
CCC(N)CCCl>>CC.N=CCCCl  3.76 ± 0.09  +0.81 ± 0.02
CCSC(CC)CPO>>CC.C[C@H]1S[C@@H]1CPO  3.84 ± 0.09  +0.70 ± 0.03
CCC(O)=C(C)C>>CC.CC(C)=C=O  3.92 ± 0.01  +0.78 ± 0.01
CCO[C@H](OC)[C@@H](C)CC>>C=CC(OC)OCC.CC  4.10 ± 0.09  +1.09 ± 0.02
CCC(=N)C(=C=O)C(C)(C)C>>CC.CC(C)(C)C(=C=O)C#N  4.44 ± 0.03  +0.41 ± 0.03
C=CC(F)(CC)NCC>>C=C/C(F)=N/CC.CC  4.55 ± 0.03  +0.61 ± 0.03
CCC(C)CC(C)(C)CC>>C=C(C)CC(C)CC.CC  4.74 ± 0.02  +0.81 ± 0.02
CC[C@H](C)[C@H](C)P>>C=CC(C)P.CC  5.00 ± 0.02  +0.97 ± 0.02